Isomers by computed energy, kcal/mol (gas phase, electronic energies; best shapes found; from a machine-learned potential, ±0.6 kcal/mol)

C/N=C1\CC=COC(C)=N1 < C#CC/C(=N\C)NC(C)=O < C#CC/C(NC)=[NH+]/C(=C)[O-]
0, 6, 38

---

CC(=N)/C(=C(/C)F)C(C)S < CC(=N)/C(=C(\C)F)C(C)S < C=C(F)/C(=C(/C)N)C(C)S ≈ C=C(F)[C@H](C(C)=N)[C@@H](C)S < C=C(F)[C@H](C(C)=[NH2+])[C@H](C)[S-]
0, 1, 3, 3, 41

---

NC(=O)C(Br)SCC=S < NC(=S)C(Br)SCC=O < N[C@]12O[C@H](CS[C@@H]1Br)S2
0, 3, 10

---

CC(=N)[C@H](F)[C@@H](C)C=N < CC1=C(F)C(C)CNN1 < C=C1[NH2+]NCC(C)[C-]1F
0, 17, 79

---

C/N=C(\C#N)CCF < CN/C(C#N)=C\CF < C=[NH+][C-](C#N)CCF < C=NC(=C=N)CCF < C=NC1(CCF)C=N1
0, 3, 24, 28, 39

---

C=C(CC)C([SiH3])=C=O < C=C([SiH3])C(=C=O)CC < CC[C@]12C[C@@]1([SiH3])C2=O
0, 9, 26

---

C=C1OC(=O)NNC1O < CC(=O)C1NN=C(O)O1 < CC(=O)C(O)NN=C=O < C[C@]1(O)C(=O)N=N[C@H]1O < C[C@]1(O)O[C@H]1NN=C=O
0, 2, 3, 8, 22

---

CCC/N=C(/F)C#N < CC(F)C/N=C\C#N < C=CCNC(F)C#N < C[C@H]1CN1[C@@H](F)C#N < C[C@@]12CN1[C@@H](F)C2=N
0, 1, 8, 16, 31

---

C=C(CC)/C(C)=N\C < C=N/C(C)=C/CCC < C/N=C(/C)C1CCC1 < C=C(NC)C1CCC1 < CN1CC1C1CCC1
0, 1, 6, 8, 23

---

CC1(S)CNCN(C=S)C1 < C[C@]12CNCN(C1)[C@@H](S)S2 < CC1(C)CNCN=C(S)S1 < CC1=CNCN(C(S)S)C1 < CC12CNC[NH+](C1)C([S-])S2
0, 3, 8, 19, 20